Calculated relative energies of isomers, kJ/mol (gas phase, no zero-point energy; best shapes found; from a machine-learned potential, ±3 kJ/mol)

C#C/C(C)=C(/C=C/C)C(=O)F  0
C#C[C@]1(C)C(C(=O)F)=C[C@H]1C  35
C=C1[C@@]2(C)C(C)=C[C@@]12C(=O)F  71
C#CC(=C)C(C)C=C=C(O)F  182
CC1=C=COC(F)=C=CC1C  183